Isomers, calculated energies in kJ/mol (electronic energies, gas phase; best shapes found; from a machine-learned potential)

CN[C@@H]1O[C@@H](Cl)C(C)=C1C  0
CNC/C(C)=C(/C)C(=O)Cl  23 ± 3
C/N=C/C(C)=C(/C)C(O)Cl  45 ± 3
C=NC/C(C)=C(/C)C(O)Cl  71 ± 3
CC1=C(C)C(Cl)ON(C)C1  150 ± 3

---

C[C@@]1(O)CO[C@H](N)N1  0
C[C@@]1(O)CO[C@@H](N)N1  6 ± 2
CC(=O)COC(N)N  30 ± 2
C=C(O)COC(N)N  59 ± 2

---

CN1CC([SiH3])CCC1=N  0
C=CCCC(=N)N(C)[SiH3]  13 ± 3
CNCC([SiH3])CCC#N  46 ± 3
C=C([SiH3])CC/C(N)=N/C  64 ± 3
CCC([SiH3])CN(C)C#N  71 ± 3
C/N=C/C([SiH3])CCC=N  92 ± 3

---

CC1CC(=O)OC1=O  0
CC(=C=O)CC(=O)O  107 ± 1
CC(C=C=O)C(=O)O  107 ± 1
C=CC(=O)OC(=C)O  170 ± 1

---

CS/C(C)=C\C#N  0
CN=C=CC(C)=S  93 ± 2
C=C(S)C=C=NC  128 ± 2

---

O=C(S)/C=C/N=C=S  0
S=C=NC1CC(=S)O1  59 ± 2
OC(C=C=S)N=C=S  97 ± 2
S=C=NC1C=C(S)O1  148 ± 2
N#CSC1(S)C=CO1  186 ± 2